Calculated reaction energies (electronic energies, gas phase; reactants and products apart; closed-shell steps only; ±1.5 kJ/mol)

reactant: CC(Cl)[OH:1].C[SiH2:2]C(F)Cl
product: C[C@H](Cl)[O:1][Si@H:2](C)[C@H](F)Cl.[H:3][H:4]
bonds: broken O1-H3, Si2-H4; formed O1-Si2, H3-H4
reaction energy: -83 kJ/mol

reactant: CC(Cl)[OH:1].C[SiH2:2][CH:3](F)Cl
product: CC(Cl)[O:1][SiH2:2]C.F[CH2:3]Cl
bonds: broken O1-H4, Si2-C3; formed O1-Si2, H4-C3
reaction energy: -109 kJ/mol

reactant: CC(Cl)[OH:1].FC(Cl)[SiH2:3][CH3:2]
product: C[C@H](Cl)[O:1][SiH2:3][C@H](F)Cl.[CH4:2]
bonds: broken O1-H4, C2-Si3; formed O1-Si3, H4-C2
reaction energy: -95 kJ/mol

* * *

reactant: CO[C@@H](CCO)[C@@H:1]([CH3:2])[OH:3]
product: COC(CCO)[CH:1]=[O:3].[CH4:2]
bonds: broken C1-C2, O3-H4; formed C2-H4
reaction energy: 56 kJ/mol

reactant: CO[C@H]([C@@H](C)O)[CH2:1][CH2:2][OH:3]
product: CO[C@H]([C@@H](C)O)[CH3:1].[CH2:2]=[O:3]
bonds: broken C1-C2, O3-H4; formed C1-H4
reaction energy: 75 kJ/mol

reactant: C[C@H](O)[C@@H](C[CH2:2][OH:3])O[CH3:1]
product: C[C@H](O)[C@H]1C[CH2:2][CH2:1]O1.[OH2:3]
bonds: broken C1-H4, C2-O3; formed C1-C2, O3-H4
reaction energy: -30 kJ/mol

reactant: CO[C@@H:1](CCO)[C@@H:2](C)[OH:3]
product: CO[CH2:1]CCO.C[CH:2]=[O:3]
bonds: broken C1-C2, O3-H4; formed C1-H4
reaction energy: 67 kJ/mol